Computed reactions, easiest found (electronic energies, gas phase; reactants and products apart; closed-shell steps only)

Reactions of C=C(CC)B(O)C(N)O
* C=C(CC)[B-]([NH3+])(O)C=O, energy change -10 ± 3 kJ/mol   barrier 171 ± 3 kJ/mol
* C=C(CC)B(O)C=O.N, energy change +61 ± 3 kJ/mol   barrier 179 ± 3 kJ/mol
* C=C(CC)B(O)C=N.O, energy change +43 ± 3 kJ/mol   barrier 234 ± 3 kJ/mol
* CC[C@]1(C)B(O)O[C@H]1N, energy change -132 ± 3 kJ/mol   barrier 258 ± 3 kJ/mol
* CC[C@]1(C)OB1[C@H](N)O, energy change +122 ± 3 kJ/mol   barrier 261 ± 3 kJ/mol

* * *

Reactions of NC1OCC1=C=C=O
* C=C=C=C=O.NC=O, energy change -21 ± 2 kJ/mol   barrier 209 ± 2 kJ/mol
* N=COCC#CC=O, energy change -30 ± 2 kJ/mol   barrier 223 ± 2 kJ/mol
* N=CC(=C=C=O)CO, energy change -34 ± 2 kJ/mol   barrier 243 ± 2 kJ/mol

* * *

Reactions of FC1=CB1.N=C(Br)OCO
* OCOC1(Br)NBC=C1F, energy change -287 ± 3 kJ/mol   barrier 100 ± 3 kJ/mol
* OCOC(Br)NB1C=C1F, energy change -162 ± 3 kJ/mol   barrier 137 ± 3 kJ/mol
* N=C(Br)OCOB1C=C1F.[H][H], energy change -53 ± 3 kJ/mol   barrier 155 ± 3 kJ/mol
* N=C(Br)OCOC1(F)BC1, energy change +14 ± 3 kJ/mol   barrier 243 ± 3 kJ/mol

* * *

Reactions of F[C@]1(Br)S[C@@H]1S
* FC(=S)C(S)Br, energy change -35 ± 2 kJ/mol   barrier 110 ± 2 kJ/mol
* FC(S)(Br)C=S, energy change -1 ± 2 kJ/mol   barrier 143 ± 2 kJ/mol
* F.S=CC(=S)Br, energy change +20 ± 2 kJ/mol   barrier 159 ± 2 kJ/mol

* * *

Reactions of CC1=N[Si](C)(O)C(C)(C)CC1
* C=C1CCC(C)(C)[Si](C)(O)N1, energy change +1 ± 3 kJ/mol   barrier 267 ± 3 kJ/mol
* C/C(CCC(C)C)=N/[Si](C)=O, energy change +131 ± 3 kJ/mol   barrier 272 ± 3 kJ/mol
* C.CC1=N[Si](=O)C(C)(C)CC1, energy change +179 ± 3 kJ/mol   barrier 282 ± 3 kJ/mol
* CC#[N+][Si](C)([O-])C(C)(C)CC, energy change +173 ± 3 kJ/mol   barrier 354 ± 3 kJ/mol
* C[C@]12CC[C@](C)(C1)[Si@](C)(O)N2, energy change -26 ± 3 kJ/mol   barrier 397 ± 3 kJ/mol
* C=C=N[Si](C)(O)C(C)(C)CC, energy change +97 ± 3 kJ/mol   barrier 407 ± 3 kJ/mol
* C=C/C(C)=N\[Si](C)(O)C(C)C, energy change +83 ± 3 kJ/mol   barrier 421 ± 3 kJ/mol

* * *

Reactions of CC1=C(Cl)CCCO1
* C=C.C=C(Cl)C(C)=O, energy change +123 ± 2 kJ/mol   barrier 223 ± 2 kJ/mol
* C=CCC(Cl)C(C)=O, energy change +18 ± 2 kJ/mol   barrier 295 ± 2 kJ/mol
* C=CC/C(Cl)=C(/C)O, energy change +60 ± 2 kJ/mol   barrier 335 ± 2 kJ/mol
* C=C=C(Cl)CCCO, energy change +139 ± 2 kJ/mol   barrier 352 ± 2 kJ/mol
* CC1=C=CCCO1.Cl, energy change +244 ± 2 kJ/mol   barrier 368 ± 2 kJ/mol
* C=COC(C)C(=C)Cl, energy change +100 ± 2 kJ/mol   barrier 387 ± 2 kJ/mol
* C/C(Cl)=C1/CCCO1, energy change +13 ± 2 kJ/mol   barrier 394 ± 2 kJ/mol

* * *

Reactions of O=NC1=C(Cl)CONC1[SiH3]
* C=C(Cl)C(/C=[NH+]\[O-])=N/O[SiH3], energy change -115 ± 3 kJ/mol   barrier 151 ± 3 kJ/mol
* N=C/C(N=O)=C(/Cl)CO[SiH3], energy change -191 ± 3 kJ/mol   barrier 154 ± 3 kJ/mol
* O=NC1=C(Cl)COC1N[SiH3], energy change -194 ± 3 kJ/mol   barrier 164 ± 9 kJ/mol
* NC([SiH3])/C(N=O)=C(/Cl)C=O, energy change -107 ± 9 kJ/mol   barrier 236 ± 9 kJ/mol
* Cl[C@H]1CON[C@@H]2[SiH2]ON=C12, energy change -229 ± 3 kJ/mol   barrier 237 ± 3 kJ/mol
* O/N=C1\C(Cl)=CONC1[SiH3], energy change -63 ± 3 kJ/mol   barrier 246 ± 3 kJ/mol
* N=C([SiH3])/C(N=O)=C(/Cl)CO, energy change -117 ± 3 kJ/mol   barrier 259 ± 3 kJ/mol

* * *

Reactions of C#CC(C/C(C)=C/C)OCO
* C#C/C=C/C(C)=C/C.OCO, energy change +29 ± 2 kJ/mol   barrier 288 ± 2 kJ/mol
* C/C=C(\C)CC1C=COCO1, energy change -118 ± 2 kJ/mol   barrier 338 ± 2 kJ/mol
* C#C[C@H]1C[C@@H](C)[C@H](C)[C@@H](O)O1, energy change -92 ± 2 kJ/mol   barrier 449 ± 2 kJ/mol

* * *

Reactions of COCC(C)(F)CCCBr
* CO/C=C(/C)CCCBr.F, energy change +59 ± 3 kJ/mol   barrier 253 ± 3 kJ/mol
* Br.C=CCC(C)(F)COC, energy change +89 ± 3 kJ/mol   barrier 255 ± 3 kJ/mol
* COC/C(C)=C\CCBr.F, energy change +74 ± 3 kJ/mol   barrier 268 ± 3 kJ/mol
* CO/C=C(\C)CCCBr.F, energy change +61 ± 3 kJ/mol   barrier 270 ± 3 kJ/mol

* * *

Reactions of C[C@H]1CCC(=S)[C@H](N)S1
* CC(=S)CC/C(S)=C/N, energy change +54 ± 3 kJ/mol   barrier 172 ± 3 kJ/mol
* C[C@H]1CC=C(S)[C@H](N)S1, energy change +8 ± 3 kJ/mol   barrier 253 ± 3 kJ/mol
* C[C@H]1CC[C@@]2(S)N[C@@H]2S1, energy change +213 ± 3 kJ/mol   barrier 305 ± 9 kJ/mol

* * *

Reactions of C/C(N)=C(\N)O.N=C[SiH2]CBr
* C[C@](N)(C(N)=O)[C@H](N)[SiH2]CBr, energy change -196 ± 3 kJ/mol   barrier 24 ± 3 kJ/mol
* CC(=N)C(N)(O)NC[SiH2]CBr, energy change -102 ± 3 kJ/mol   barrier 142 ± 3 kJ/mol
* C/C(N)=C(\N)O[SiH2]CBr.C=N, energy change -94 ± 3 kJ/mol   barrier 184 ± 3 kJ/mol

* * *

Reactions of C=C1N=N1.C[SiH2]CC=O
* C[SiH](CC=O)CC1=NN1, energy change -148 ± 3 kJ/mol   barrier 143 ± 3 kJ/mol
* C[SiH2]CC(=O)CC1=NN1, energy change -123 ± 3 kJ/mol   barrier 145 ± 3 kJ/mol
* C[SiH2]/C=C\OC1(C)N=N1, energy change -114 ± 3 kJ/mol   barrier 147 ± 3 kJ/mol
* C[SiH2]CC(=O)N1N=C1C, energy change -152 ± 3 kJ/mol   barrier 200 ± 3 kJ/mol